Calculated reaction path (gas phase, electronic energies; machine-learned potential, ±0.7 kcal/mol)

CC(O)c1ccc(N)cc1 → CC(O)C1=CCC(=N)C=C1 (hydrogen shift)

Reactant (Å):
C 1.76 1.01 -0.43
C 2.84 -0.05 -0.52
O 1.74 1.66 -1.71
C 0.43 0.43 -0.06
C -0.35 -0.23 -1.01
C -1.57 -0.81 -0.67
C -2.03 -0.75 0.65
N -3.22 -1.38 1.01
C -1.26 -0.08 1.60
C -0.05 0.50 1.24
H 2.04 1.74 0.34
H 2.57 -0.78 -1.28
H 2.95 -0.56 0.43
H 3.79 0.41 -0.80
H 0.99 2.26 -1.71
H -0.01 -0.29 -2.04
H -2.16 -1.32 -1.41
H -3.88 -1.49 0.26
H -3.67 -0.99 1.83
H -1.61 -0.02 2.63
H 0.53 1.01 1.99

Transition state (Å), 81.6 kcal/mol above it:
C 1.75 0.86 -0.44
C 2.72 -0.31 -0.45
O 1.82 1.43 -1.75
C 0.34 0.43 -0.08
C -0.47 -0.18 -1.00
C -1.78 -0.61 -0.61
C -2.09 -0.57 0.80
N -2.89 -1.60 1.03
C -1.39 0.30 1.68
C -0.16 0.73 1.22
H 2.08 1.60 0.30
H 2.40 -1.04 -1.19
H 2.74 -0.79 0.53
H 3.72 0.04 -0.70
H 1.15 2.12 -1.80
H -0.14 -0.27 -2.03
H -2.60 -0.30 -1.26
H -2.56 -1.79 -0.32
H -3.52 -1.58 1.84
H -1.72 0.51 2.68
H 0.47 1.30 1.89

Product (Å), at +27.2 kcal/mol:
C 1.66 0.90 -0.53
C 2.74 -0.08 -0.11
O 1.83 1.11 -1.92
C 0.28 0.39 -0.18
C -0.57 -0.11 -1.09
C -1.93 -0.61 -0.72
C -2.21 -0.73 0.76
N -3.25 -1.37 1.13
C -1.26 -0.09 1.67
C -0.10 0.43 1.23
H 1.81 1.85 0.00
H 2.63 -1.00 -0.67
H 2.66 -0.30 0.95
H 3.72 0.34 -0.31
H 1.17 1.75 -2.21
H -0.28 -0.14 -2.13
H -2.68 0.06 -1.14
H -2.12 -1.58 -1.19
H -3.33 -1.35 2.15
H -1.51 -0.07 2.72
H 0.59 0.88 1.93

Changing bonds at start, saddle and product (Å; atoms numbered as listed): N8–H18 1.01, 1.40, 2.59; C6–H18 2.58, 1.44, 1.09